Calculated reaction energies (electronic energies, gas phase; reactants and products apart; closed-shell steps only; machine-learned potential)

Reactions of C=CC(C(C)C)C(O)(O)CN
→ C/C=C/C(C)C.NCC(=O)O: reaction energy -0.12 ± 0.03 eV
→ C=CC(C(=O)CN)C(C)C.O: reaction energy 0.32 ± 0.03 eV  (loss of water)
→ C=CCC(C)C.NCC(=O)O: reaction energy -0.03 ± 0.03 eV

Reactions of CN[C@]1(C)CCCN[C@@H]1CS
→ CNC(C)CCC/N=C\CS: reaction energy 0.79 ± 0.03 eV

Reactions of C#CC1(OC)CCO1
→ C=C=C1CCO1.C=O: reaction energy 0.71 ± 0.01 eV  (loss of formaldehyde)
→ C#CC(=C)OC.C=O: reaction energy 0.57 ± 0.01 eV  (retro-[2+2] cycloaddition)
→ C=C=C(CC=O)OC: reaction energy -0.70 ± 0.01 eV
→ C#CC(=O)OC.C=C: reaction energy -0.28 ± 0.01 eV  (retro-[2+2] cycloaddition)

Reactions of CCN=C1CC1
→ C=C(C)/N=C/C: reaction energy -1.07 ± 0.02 eV

Reactions of C#C[C@]12O[C@H]1P2.CC[SiH2]O
→ C=C([Si@H](O)CC)[C@]12O[C@H]1P2: reaction energy -2.24 ± 0.03 eV  (addition)

Reactions of O=C(Br)C#CC1CC1
→ BrC1=C=C=CCCO1: reaction energy 1.52 ± 0.02 eV  ([1,5] shift of a group)
→ OC(Br)=C=C=C1CC1: reaction energy 1.52 ± 0.02 eV  ([1,5] hydrogen shift)
→ OC(Br)=C=C1[C@@H]2C[C@H]12: reaction energy 1.90 ± 0.02 eV
→ O=C=C(Br)[C@@H]1[C@H]2C[C@H]21: reaction energy 0.85 ± 0.02 eV

Reactions of CC(=S)/C(Cl)=C/O
→ CC1=C(C=O)S1.Cl: reaction energy 1.86 ± 0.02 eV  (loss of hydrogen chloride)
→ C/C(S)=C(/Cl)C=O: reaction energy -0.07 ± 0.02 eV  ([1,5] hydrogen shift)
→ CC(=S)C(Cl)[C]O: reaction energy 2.16 ± 0.02 eV  ([1,2] hydrogen shift)

Reactions of C=C(Br)N(C)C.N=C=C=CF
→ CN(C)C(C)(Br)/C(C#N)=C\F: reaction energy -2.72 ± 0.03 eV  (addition)
→ CN(C)[C@]1(Br)C[C@H](F)C1=C=N: reaction energy -1.74 ± 0.03 eV  ([2+2] cycloaddition)
→ CN(C)C(C)(Br)C(=N)C#CF: reaction energy -0.78 ± 0.03 eV  (addition)

Reactions of O=C1ON2C1P2F
→ FP1C=N1.O=C=O: reaction energy -2.26 ± 0.02 eV  (retro-[2+2] cycloaddition)
→ O=P/N=C\C(=O)F: reaction energy -2.02 ± 0.02 eV
→ O=C=CP(F)N=O: reaction energy 0.38 ± 0.09 eV

Reactions of C#CC1(N)C=C1.C/C(O)=C(\N)Cl
→ C=C(C1(N)C=C1)C(C)(O)C(=N)Cl: reaction energy -1.92 ± 0.04 eV  (addition)
→ CC(=O)C(N)(Cl)/C=C/C1(N)C=C1: reaction energy -1.87 ± 0.04 eV  (addition)
→ C/C(O/C=C/C1(N)C=C1)=C(\N)Cl: reaction energy -1.03 ± 0.04 eV  (addition)

Reactions of CC(=S)OC(C)Cl
→ CC(=S)Cl.CC=O: reaction energy 0.85 ± 0.02 eV  (loss of acetaldehyde)
→ C=CCl.CC(=O)S: reaction energy 0.72 ± 0.02 eV
→ C=COC(C)=S.Cl: reaction energy 0.93 ± 0.02 eV  (loss of hydrogen chloride)
→ CC(=O)SC(C)Cl: reaction energy -0.40 ± 0.02 eV  ([1,3] shift of a group)
→ C=CCl.CC(O)=S: reaction energy 0.80 ± 0.02 eV
→ CC(=S)OCCCl: reaction energy 0.13 ± 0.02 eV

Reactions of N#CNC1=C=NCO1
→ N#C/N=C1/C=NCO1: reaction energy -2.62 ± 0.02 eV  ([1,3] hydrogen shift)
→ N#CC1=NCOC1=N: reaction energy -2.73 ± 0.02 eV  ([1,3] shift of a group)
→ [C-]#[N+]C1=NCOC1=N: reaction energy -1.88 ± 0.02 eV  ([2,3] sigmatropic shift)
→ N#CNc1[c-][nH+]co1: reaction energy -0.62 ± 0.02 eV  ([1,2] hydrogen shift)